Calculated start, saddle point and product (electronic energies, gas phase; ±0.6 kcal/mol)

CN(C)C(N)CCF → CNC.N=CCCF (loss of dimethylamine)

Reactant (Å):
C -0.20 0.31 -0.20
C -0.55 -0.93 -1.02
N -0.16 1.45 -1.10
N 1.07 0.13 0.52
C 1.05 -1.04 1.40
C 1.36 1.30 1.34
C -1.90 -0.81 -1.69
F -2.89 -0.80 -0.71
H -1.01 0.50 0.51
H -0.56 -1.82 -0.41
H 0.22 -1.06 -1.79
H -0.22 2.32 -0.61
H 0.72 1.44 -1.61
H 0.20 -1.03 2.09
H 1.97 -1.05 1.98
H 1.02 -1.96 0.82
H 2.30 1.14 1.86
H 1.48 2.19 0.72
H 0.58 1.49 2.08
H -1.99 0.12 -2.25
H -2.09 -1.66 -2.33

Transition state (Å), 51 kcal/mol above it:
C -0.32 0.46 -0.31
C -0.86 -0.89 -0.76
N 0.17 1.25 -1.39
N 1.05 0.30 0.45
C 1.57 -1.03 0.79
C 1.14 1.23 1.58
C -2.18 -0.69 -1.45
F -3.13 -0.27 -0.52
H -1.02 0.93 0.39
H -0.98 -1.59 0.06
H -0.16 -1.31 -1.49
H -0.12 2.22 -1.29
H 1.35 0.86 -0.55
H 0.95 -1.49 1.56
H 2.58 -0.93 1.16
H 1.57 -1.66 -0.09
H 2.17 1.30 1.92
H 0.80 2.20 1.24
H 0.51 0.89 2.40
H -2.10 0.08 -2.21
H -2.55 -1.62 -1.88

Product (Å), at +14 kcal/mol:
C -1.13 1.11 -0.89
C -1.42 -0.33 -1.12
N 0.01 1.60 -1.17
N 1.30 -0.36 1.00
C 2.40 -1.30 1.11
C 1.42 0.71 1.98
C -2.65 -0.55 -1.97
F -3.77 -0.06 -1.32
H -1.94 1.71 -0.48
H -1.57 -0.83 -0.15
H -0.56 -0.79 -1.60
H 0.04 2.60 -0.96
H 1.30 0.05 0.08
H 2.34 -1.81 2.07
H 3.39 -0.83 1.05
H 2.33 -2.05 0.33
H 2.38 1.24 1.94
H 0.62 1.44 1.82
H 1.30 0.30 2.98
H -2.57 -0.02 -2.93
H -2.81 -1.61 -2.16

Bond lengths, start to saddle to product (Å; atoms in order): C1–N4 1.47, 1.58, 3.42; N3–H13 1.01, 1.51, 2.37; N4–H13 2.52, 1.18, 1.01


CC(=O)NC1CC1 → C/C(O)=N\C1CC1 ([1,3] hydrogen shift)

Reactant (Å):
C 1.95 -0.17 -0.90
C 0.92 0.09 0.15
C 0.93 -1.22 -0.59
N -0.10 1.04 -0.16
C -1.39 1.01 0.31
C -1.81 -0.27 0.99
O -2.13 1.96 0.16
H 1.84 0.37 -1.83
H 2.97 -0.32 -0.58
H 1.26 0.07 1.18
H 0.14 -1.37 -1.31
H 1.25 -2.10 -0.05
H 0.19 1.95 -0.49
H -2.84 -0.15 1.30
H -1.18 -0.47 1.86
H -1.72 -1.12 0.31

Transition state (Å), 44 kcal/mol above it:
C 2.10 -0.09 -0.69
C 1.06 0.18 0.35
C 1.16 -1.19 -0.26
N -0.02 1.03 -0.00
C -1.30 0.81 0.12
C -2.01 -0.40 0.62
O -1.92 1.86 -0.29
H 1.93 0.35 -1.65
H 3.13 -0.15 -0.37
H 1.42 0.29 1.37
H 0.39 -1.47 -0.96
H 1.55 -1.99 0.34
H -0.64 2.14 -0.42
H -2.74 -0.10 1.37
H -1.31 -1.12 1.04
H -2.55 -0.86 -0.21

Product (Å), at +11 kcal/mol:
C 2.08 -0.27 -0.68
C 0.70 -0.51 -0.15
C 1.25 -1.39 -1.24
N -0.30 0.43 -0.54
C -1.22 0.78 0.25
C -1.50 0.38 1.66
O -2.15 1.67 -0.19
H 2.21 0.61 -1.30
H 2.92 -0.52 -0.05
H 0.63 -0.95 0.84
H 0.82 -1.25 -2.22
H 1.51 -2.40 -0.98
H -1.91 1.85 -1.11
H -1.81 1.26 2.23
H -0.64 -0.07 2.14
H -2.33 -0.33 1.68

Bond lengths, start to saddle to product (Å; atoms in order): N4–H13 1.01, 1.33, 2.23; O7–H13 2.41, 1.32, 0.96


CC(=N)[C@@H]1C[C@]1(C)S → CC(=S)C/C=C(\C)N

Reactant (Å):
C 1.37 -1.89 0.46
C -0.05 -1.49 0.19
N -1.08 -2.16 0.55
C -0.32 -0.25 -0.59
C 0.76 0.71 -1.02
C -0.22 1.13 0.03
C -1.29 2.13 -0.34
S 0.43 1.30 1.69
H 1.41 -2.84 1.00
H 1.87 -1.13 1.06
H 1.92 -1.99 -0.48
H -0.79 -2.99 1.06
H -1.17 -0.35 -1.24
H 0.68 1.17 -1.99
H 1.77 0.49 -0.70
H -0.92 3.15 -0.23
H -1.59 1.98 -1.38
H -2.16 2.01 0.30
H -0.60 0.72 2.32

Transition state (Å), 23 kcal/mol above it:
C 1.36 -2.05 0.13
C 0.05 -1.34 0.14
N -0.80 -1.59 1.12
C -0.25 -0.20 -0.66
C 0.79 0.83 -0.93
C -0.15 1.25 0.18
C -1.25 2.20 -0.25
S 0.20 1.15 1.86
H 1.25 -3.07 0.48
H 2.03 -1.52 0.82
H 1.81 -2.04 -0.86
H -0.56 -2.30 1.79
H -1.20 -0.18 -1.16
H 0.74 1.39 -1.85
H 1.79 0.58 -0.61
H -0.91 3.22 -0.06
H -1.48 2.10 -1.31
H -2.15 2.03 0.33
H -1.26 -0.75 1.51

Product (Å), at -7 kcal/mol:
C 0.96 -1.70 1.01
C -0.26 -1.45 0.18
N -1.25 -2.42 0.35
C -0.39 -0.45 -0.70
C 0.68 0.56 -1.02
C 0.64 1.75 -0.08
C -0.61 2.57 -0.14
S 1.86 2.09 0.93
H 1.37 -2.69 0.78
H 0.70 -1.68 2.07
H 1.73 -0.95 0.84
H -1.33 -2.76 1.29
H -1.33 -0.35 -1.23
H 0.52 0.94 -2.04
H 1.68 0.12 -0.99
H -0.57 3.41 0.55
H -0.76 2.93 -1.16
H -1.47 1.94 0.11
H -2.15 -2.16 -0.03

Bond lengths, start to saddle to product (Å; atoms in order): C4–C6 1.52, 1.68, 2.50; S8–H19 1.34, 2.42, 5.92; N3–H19 3.42, 1.03, 1.01